Partners for C#CCC(=O)OC(C)=O: lowest computed barriers found (gas phase, no zero-point energy; reactants and products apart; from a machine-learned potential)

| partner | products | barrier (kcal/mol) | reaction energy (kcal/mol) |
|---|---|---|---|
| dimethylamine | C#CCC(=O)O.CC(=O)N(C)C | 7.8 ± 0.8 | -15.5 ± 0.8 |
| ozone | CC(=O)OC(=O)CC1=COOO1 | 8.8 ± 0.5 | -63.1 ± 0.5 |
| hydrogen bromide | C#CCC(=O)Br.CC(=O)O | 11.8 ± 0.7 | -2.8 ± 0.7 |
| N,N-dimethylvinylamine | C#C/C=C(\OC(C)=O)OC(C)N(C)C | 20.6 ± 1.0 | -1.8 ± 1.0 |
| phosphaethene | CC(=O)OC(=O)C=C=CCP | 21.7 ± 0.8 | -28.9 ± 0.8 |
| hydroxylamine | C#CCC(O)(NO)OC(C)=O | 23.2 ± 0.8 | -13.7 ± 0.8 |
| formic acid | CC(=O)OC(=O)C=C=CC(O)O | 31.8 ± 0.5 | -5.6 ± 0.5 |
| phenol | C=C(CC(=O)OC(C)=O)C1C=CC=CC1=O | 33.5 ± 0.6 | -20.3 ± 0.7 |
| furan | C#CC[C@@]1(OC(C)=O)O[C@@H]2C=C[C@H]1O2 | 33.8 ± 0.6 | 9.0 ± 0.6 |
| silane | C#CCC(O[SiH3])OC(C)=O | 41.5 ± 0.7 | -39.0 ± 0.7 |